Calculated start, saddle point and product (electronic energies, gas phase; ±0.6 kcal/mol)

OCCOC(O)Cl → Cl.O=COCCO (loss of hydrogen chloride)

14
reactant, positions in Å
O -1.237 -1.103 1.171
C -1.592 -0.404 -0.002
C -0.761 0.836 -0.268
O 0.443 0.601 -1.026
C 1.545 0.151 -0.410
O 1.698 0.696 0.838
Cl 1.552 -1.725 -0.231
H -0.403 -1.552 1.009
H -1.575 -1.051 -0.882
H -2.619 -0.073 0.152
H -0.523 1.339 0.666
H -1.321 1.511 -0.912
H 2.392 0.300 -1.071
H 2.408 0.236 1.291

14
transition state, 11.7 kcal/mol above the reactant
O -1.007 -1.037 1.050
C -1.535 -0.344 -0.043
C -0.847 0.981 -0.307
O 0.409 0.735 -1.040
C 1.456 0.416 -0.403
O 1.571 0.632 0.856
Cl 1.931 -2.057 0.396
H -0.192 -1.506 0.800
H -1.526 -0.939 -0.960
H -2.574 -0.110 0.193
H -0.620 1.508 0.613
H -1.413 1.602 -0.993
H 2.282 0.067 -1.005
H 2.072 -0.188 1.168

14
product, -11.4 kcal/mol relative to the reactant
O -1.685 -0.415 1.222
C -1.788 0.162 -0.057
C -0.741 1.229 -0.341
O 0.395 0.749 -1.109
C 1.204 -0.108 -0.526
O 1.057 -0.584 0.580
Cl 3.738 -2.252 0.804
H -0.778 -0.722 1.321
H -1.750 -0.590 -0.852
H -2.770 0.632 -0.094
H -0.378 1.655 0.592
H -1.144 2.011 -0.976
H 2.050 -0.344 -1.173
H 2.598 -1.662 0.934

Changing bonds at start, saddle and product (Å; atoms numbered as listed): C5–Cl7 1.88, 2.64, 3.58; O6–H14 0.96, 1.01, 1.91; Cl7–H14 2.63, 2.03, 1.29


C=C(C)CC([O-])(F)F → C=C(C)/C=C(\[O-])F.F (loss of hydrogen fluoride)

15
reactant, positions in Å
C 0.363 -0.919 -0.143
C 1.157 -0.393 -1.351
O 1.885 0.592 -1.237
F 1.825 -1.599 -1.852
C -0.334 0.167 0.624
C -1.196 1.111 -0.157
C -0.199 0.283 1.949
H -0.366 -1.648 -0.501
H 1.070 -1.431 0.509
H -1.690 1.825 0.503
H -0.584 1.640 -0.887
H -1.950 0.562 -0.724
H 0.443 -0.387 2.506
H -0.712 1.061 2.501
F 0.129 -0.258 -2.417

15
transition state, 9.9 kcal/mol above the reactant
C 0.405 -0.909 -0.102
C 1.263 -0.487 -1.253
O 1.680 0.585 -1.546
F 1.748 -1.583 -1.894
C -0.206 0.232 0.657
C -1.007 1.209 -0.147
C -0.083 0.311 1.987
H -0.385 -1.485 -0.591
H 1.012 -1.540 0.552
H -1.694 1.767 0.492
H -0.333 1.909 -0.643
H -1.518 0.670 -0.951
H 0.504 -0.410 2.543
H -0.572 1.098 2.548
F -0.975 -0.762 -2.333

15
product, -4.1 kcal/mol relative to the reactant
C 0.672 -0.651 -0.168
C 1.281 -0.350 -1.392
O 1.232 0.590 -2.156
F 2.105 -1.421 -1.802
C -0.082 0.310 0.611
C -0.595 1.549 -0.075
C -0.372 0.115 1.917
H -0.761 -1.576 -0.893
H 1.052 -1.523 0.345
H -1.180 2.149 0.622
H 0.227 2.141 -0.472
H -1.216 1.282 -0.931
H -0.022 -0.763 2.445
H -0.979 0.825 2.462
F -1.524 -2.074 -1.191

Bond lengths, start to saddle to product (Å; atoms in order): C1–H8 1.09, 1.09, 1.85; C2–F15 1.49, 2.50, 3.30; H8–F15 2.42, 1.98, 0.96


C[C@@H]1CCO[C@H](N)O1 → CC(O)CCOC=N

19
reactant, positions in Å
C -0.166 -0.139 -2.406
C -0.398 -0.355 -0.932
C -1.215 0.756 -0.276
C -0.833 0.815 1.205
O -0.424 -0.486 1.622
C 0.796 -0.833 1.032
N 1.893 -0.196 1.707
O 0.884 -0.402 -0.302
H -1.120 -0.023 -2.920
H 0.365 -0.981 -2.843
H 0.423 0.764 -2.560
H -0.898 -1.315 -0.772
H -0.994 1.711 -0.756
H -2.277 0.551 -0.406
H -0.017 1.517 1.372
H -1.670 1.087 1.841
H 0.812 -1.928 1.074
H 2.706 -0.195 1.106
H 2.117 -0.687 2.561

19
transition state, 51.0 kcal/mol above the reactant
C -0.041 0.008 -2.495
C -0.247 -0.360 -1.034
C -1.007 0.768 -0.308
C -0.842 0.725 1.209
O -0.621 -0.633 1.679
C 0.613 -1.040 1.744
N 1.668 -0.229 1.779
O 0.946 -0.676 -0.400
H -0.986 0.246 -2.987
H 0.433 -0.817 -3.023
H 0.614 0.878 -2.562
H -0.895 -1.250 -0.998
H -0.632 1.737 -0.647
H -2.065 0.718 -0.572
H -0.005 1.329 1.543
H -1.740 1.041 1.730
H 0.675 -2.084 2.030
H 1.603 0.054 0.690
H 2.512 -0.753 1.965

19
product, -1.0 kcal/mol relative to the reactant
C -0.062 -0.001 -2.551
C 0.148 -0.077 -1.054
C -0.845 0.814 -0.314
C -0.641 0.878 1.184
O -0.926 -0.387 1.821
C 0.098 -1.190 2.095
N 1.303 -0.963 1.766
O 1.480 0.321 -0.790
H -1.080 -0.280 -2.818
H 0.633 -0.665 -3.060
H 0.123 1.017 -2.895
H 0.002 -1.114 -0.727
H -0.738 1.833 -0.698
H -1.865 0.485 -0.524
H 0.371 1.186 1.436
H -1.350 1.569 1.633
H -0.251 -2.062 2.641
H 1.686 0.007 0.103
H 1.900 -1.713 2.094

Bond lengths, start to saddle to product (Å; atoms in order): C6–O8 1.40, 2.20, 3.54; N7–H18 1.01, 1.13, 1.96; O8–H18 2.31, 1.47, 0.97